Computed reactions, easiest found (electronic energies, gas phase; products apart; closed-shell steps only)

reaction, barrier, reaction energy (kJ/mol)
NC1CN=NN1>>C=CN.[N-]=[N+]=N  184 ± 2  +101 ± 2
NC1CN=NN1>>C1=NN=NC1.N  206 ± 2  +65 ± 2
NC1CN=NN1>>N#N.NC1CN1  213 ± 9  -114 ± 2
NC1CN=NN1>>N=CCNN=N  222 ± 2  +71 ± 2
NC1CN=NN1>>N=CC/N=N\N  230 ± 2  +83 ± 2
NC1CN=NN1>>N.c1c[nH]nn1  251 ± 2  -33 ± 2